Calculated reaction path (electronic energies, gas phase; ±0.5 kcal/mol)

NC(=O)CO[SiH2]O → NC1(O)CO[SiH2]O1

Reactant (Å):
C -0.62 0.66 -0.63
O -0.26 -0.50 -1.30
Si 1.23 -1.20 -1.23
C -0.48 0.52 0.88
N -1.21 1.39 1.61
O 0.28 -0.29 1.39
O 1.35 -2.41 -0.15
H 0.01 1.51 -0.92
H -1.65 0.91 -0.89
H 2.19 -0.11 -0.97
H 1.44 -1.83 -2.54
H -1.88 2.01 1.19
H -1.11 1.39 2.61
H 1.13 -2.11 0.74

Transition state (Å), 42 kcal/mol above it:
C 0.04 1.14 -0.33
O -0.22 0.36 -1.45
Si 0.79 -1.01 -1.42
C -0.26 0.36 0.94
N -1.49 0.01 1.16
O 0.59 0.26 1.93
O 1.11 -1.20 0.11
H 1.08 1.48 -0.26
H -0.61 2.02 -0.34
H 1.96 -0.69 -2.27
H -0.00 -2.06 -2.09
H -2.16 0.09 0.41
H -1.71 -0.56 1.96
H 1.29 -0.29 1.43

Product (Å), at 18 kcal/mol:
C 0.03 1.21 -0.34
O -0.12 0.57 -1.61
Si 0.51 -0.95 -1.50
C -0.00 0.12 0.75
N -1.33 -0.10 1.21
O 0.75 0.44 1.87
O 0.60 -1.04 0.14
H 0.99 1.73 -0.28
H -0.78 1.92 -0.20
H 1.85 -1.08 -2.10
H -0.41 -1.92 -2.10
H -1.96 -0.25 0.43
H -1.36 -0.90 1.83
H 1.66 0.19 1.67

Changing bonds at start, saddle and product (Å; atoms numbered as listed): O7–H14 0.96, 1.62, 2.24; C4–O7 3.61, 2.23, 1.44; O6–H14 2.12, 1.02, 0.96